Computed barriers and reaction energies (electronic energies, gas phase; products apart; from a machine-learned potential, ±0.7 kcal/mol)

C[CH:1]1/C(=C(/CS)[SiH2][OH:3])[SiH2:2]1 → C/[CH:1]=C1/[C-](CS)[SiH2][OH+:3][SiH2:2]1 ([1,5] shift of a group): broken C1–Si2; formed Si2–O3; Ea = 49.2 kcal/mol, reaction energy +6.2 kcal/mol

C[CH:1]1/C(=C(/CS)[SiH2:3]O)[SiH2:2]1 → C/[CH:1]=C(/C(CS)=[SiH:3]/O)[SiH3:2] (rearrangement): broken C1–Si2, Si3–H4; formed Si2–H4; Ea = 52.1 kcal/mol, reaction energy +3.5 kcal/mol

CC1[SiH2]/C1=[C:1](\CS)[SiH2:2][OH:3] → CC1[SiH2]/C1=[CH:1]\CS.[SiH2:2]=[O:3] (fragmentation): broken C1–Si2, O3–H4; formed C1–H4; Ea = 66.0 kcal/mol, reaction energy +46.5 kcal/mol